Computed reactions, easiest found (gas phase, electronic energies; relative to separate molecules; products apart, ions in contact; ±2 kJ/mol)

# SCNC#CC1C=N1
  [C]1NCS[C@H]1[C@@H]1C=N1   energy change -23 kJ/mol; activation energy 122 kJ/mol
  [C]1NCS[C@H]1[C@H]1C=N1   energy change -26 kJ/mol; activation energy 133 kJ/mol
  N#CC=C=CNCS   energy change -191 kJ/mol; activation energy 148 kJ/mol
  C=S.NC#CC1C=N1   energy change +93 kJ/mol; activation energy 172 kJ/mol
  C=NC#CC1C=N1.S   energy change +79 kJ/mol; activation energy 222 kJ/mol  (loss of hydrogen sulfide)
# B/N=C(\Cl)CC.CC1(S)CCS1
  B/N=C(\CC)[SH+]C1(C)CCS1.[Cl-]   energy change +94 kJ/mol; activation energy 149 kJ/mol  (substitution at carbon)